Loss of ethylene, calculated (gas phase, no zero-point energy; closed-shell steps only; machine-learned potential)

(barrier; kcal/mol)
- C=CC(C)(O)/N=C/O → C=C.CC(=O)/N=C/O: 83.7 ± 0.6
- CCC1(Cl)CC1=C=C=C=S → C=C.S=C=C=CC1=C(Cl)C1: 76.2 ± 0.7
- CCN1CN(C)C1 → C=C.CN1CNC1: 72.8 ± 0.5
- CCC(C)C(N)(N)/C=C/O → C=C.CCC(N)(N)/C=C/O: 116.5 ± 0.7
- C=C(C)C(CC)SCC → C=C.CCSC=C(C)C: 63.6 ± 0.6
- CCCC(C)OCC → C=C.CCCC(C)O: 72.7 ± 0.4
- C/C=C(\C)NCC → C=C.CCC(C)=N: 55.5 ± 0.5
- CCN1BOC(C)(C)C1=N → C=C.CC1(C)OBNC1=N: 94.7 ± 0.7
- C#CC(OC)(ON)OCC → C#CC(O)(OC)ON.C=C: 70.2 ± 0.7
- CCC1(C(N)=O)CCCCO1 → C=C.N/C(O)=C1/CCCCO1: 69.8 ± 0.8